Isomers by computed energy, kcal/mol (gas phase, no zero-point energy; best shapes found; from a machine-learned potential, ±0.6 kcal/mol)

CCCCNB(C)C < CC1CC[NH2+][B-]1(C)C < CCC/C=[NH+]/[BH-](C)C
0, 18, 34

---

C=C=C(F)C(=S)C(=C)C < C#C/C(F)=C(/S)C(=C)C < CC1=C(S)C(F)=C=CC1
0, 1, 6

---

CC=C=CC(=O)C([SiH3])Br < CCC#C/C(O)=C(\[SiH3])Br ≈ C[C@@H]1C=C=C(O)[C@H](Br)[SiH2]1 < C=CC#C[C@@H](O)[C@@H]([SiH3])Br < CC=C=C=C(O)C([SiH3])Br
0, 7, 7, 17, 19

---

C[C@@H]1COC(=O)[C@]1(O)Br < C[C@@H]1CO[C@](O)(Br)C1=O < C[C@H](C=O)[C@@](O)(Br)C=O
0, 13, 22

---

CC1=CSP1C=O < C=C1C2OCP1S2 < C=C=COCP=S
0, 7, 33

---

C/C(Cl)=C(/C)C(C)N < C=C([C@@H](C)N)[C@@H](C)Cl < C[C@@H](N)[C@]1(C)C[C@H]1Cl
0, 3, 9

---

NC(=O)C1CC(=O)C1 < N=C1CCC(=O)CO1 < NC1=CCC(=O)CO1 < N=C=CCC(=O)CO
0, 6, 12, 33

---

NC1C=CC(=O)S1 < O=C1C[C@@H]2N[C@@H]2S1 < O=C1C[CH-][NH+]=CS1 ≈ OC1=C[C@@H]2N[C@@H]2S1 < O=C(S)CC1C=N1 < OC(=S)CC1C=N1 < O=C=C[C@@H]1N[C@@H]1S < O[C@@]12C[C@H]3[C@@H](S1)N32 < C=C(O)SC1C=N1
0, 16, 34, 34, 44, 46, 47, 56, 61

---

CCC(N)(C(=O)O)C(C)=S < C[C@@]1(S)CC[C@@]1(N)C(=O)O < C[C@@]1(S)CC[C@]12NC2(O)O
0, 3, 39

---

CN/C(=N/SC)C(C)=O < C=C(O)/C(=N\SC)NC < C=C(O)/C(=N\C)NSC
0, 8, 13